Calculated reactions, lowest barriers found (gas phase, no zero-point energy; products apart; closed-shell steps only)

# C=NOC(N)(CC)CF

| product | barrier (kJ/mol) | reaction energy (kJ/mol) |
|---|---|---|
| C=[NH+][O-].CCC(=N)CF | 144 ± 3 | 120 ± 3 |
| C=NO.CCC(=N)CF | 198 ± 3 | 75 ± 3 |
| CCC(=N)CF.CN=O | 207 ± 3 | 129 ± 3 |
| C/C=C(/N)CF.CN=O | 234 ± 3 | 139 ± 3 |
| CC/C(N)=C/F.CN=O | 242 ± 3 | 135 ± 3 |
| CC/C(N)=C\F.CN=O | 255 ± 3 | 148 ± 3 |

# O=NCOC1=CCC1S

| product | barrier (kJ/mol) | reaction energy (kJ/mol) |
|---|---|---|
| C=C/C(=C/S)OCN=O | 129 ± 3 | -28 ± 3 |
| C=NO[C@H]1C[C@H](S)C1=O | 142 ± 3 | -114 ± 3 |
| [O-]NCOC1=CCC1=[SH+] | 173 ± 3 | 115 ± 9 |
| O=NCO[C@]12CC[C@H]1S2 | 187 ± 3 | -12 ± 3 |
| O/N=C/OC1=CCC1S | 260 ± 3 | -77 ± 3 |

# C=C(C#CCOC)CC

| product | barrier (kJ/mol) | reaction energy (kJ/mol) |
|---|---|---|
| C=C=CC(=C)CC.C=O | 209 ± 2 | 30 ± 2 |
| COCC#CC1(C)CC1 | 333 ± 8 | 31 ± 2 |
| C=C=C=C(CC)COC | 361 ± 2 | 35 ± 2 |
| CCC1C#CCOCC1 | 500 ± 2 | 22 ± 2 |

# C=CC(C)(C=C)NSC

| product | barrier (kJ/mol) | reaction energy (kJ/mol) |
|---|---|---|
| C#C.C/C=C(\C)NSC | 297 ± 3 | 136 ± 3 |
| C=CC(C)(C=C)N[SH+][CH2-] | 320 ± 3 | 221 ± 3 |
| C.C=CC(C=C)=NSC | 413 ± 3 | 24 ± 3 |
| CSNC1(C)C=CCC1 | 438 ± 3 | -88 ± 3 |

# C[C@H]1[C@H](CN)C[C@H]1C=O

| product | barrier (kJ/mol) | reaction energy (kJ/mol) |
|---|---|---|
| C/C=C/CN.C=CC=O | 241 ± 9 | 82 ± 3 |
| C[C@@H](CN)[C@H](C)C=C=O | 260 ± 9 | -16 ± 3 |
| C/C=C\C=O.C=CCN | 271 ± 9 | 87 ± 3 |
| CCC(CN)CC=C=O | 275 ± 9 | -6 ± 3 |
| C=C1C[C@@H](C=O)[C@H]1C.N | 305 ± 3 | 63 ± 3 |

# CC(F)OC1CC1

| product | barrier (kJ/mol) | reaction energy (kJ/mol) |
|---|---|---|
| C=COC1CC1.F | 230 ± 2 | 88 ± 2 |
| C=CCOC(C)F | 298 ± 9 | -23 ± 2 |
| C=C(C)OC(C)F | 300 ± 9 | -55 ± 2 |
| C/C=C/OC(C)F | 303 ± 9 | -39 ± 2 |
| CC[CH-]/[O+]=C(/C)F | 329 ± 9 | 183 ± 2 |
| C1=CC1.CC(O)F | 363 ± 2 | 175 ± 2 |
| C1CC1.CC(=O)F | 406 ± 9 | -24 ± 2 |

# CC(O)NCNN

| product | barrier (kJ/mol) | reaction energy (kJ/mol) |
|---|---|---|
| CC=O.NCNN | 171 ± 2 | 49 ± 2 |
| C/C=N\CNN.O | 222 ± 2 | 47 ± 2 |
| C=NN.CC(N)O | 249 ± 2 | 36 ± 2 |

# C=C(C)[C@H]1[C@@H](C)[C@@H]1N

| product | barrier (kJ/mol) | reaction energy (kJ/mol) |
|---|---|---|
| C=CC(N)C=C(C)C | 152 ± 2 | -18 ± 2 |
| C/C=C(\N)C=C(C)C | 265 ± 9 | -57 ± 2 |
| C=C(C)[C-]1[C@@H](C)[C@@H]1[NH3+] | 292 ± 2 | 268 ± 2 |

# CCSC(=S)CO

| product | barrier (kJ/mol) | reaction energy (kJ/mol) |
|---|---|---|
| C=C.OCC(=S)S | 210 ± 2 | 128 ± 2 |
| CCS/C(S)=C\O | 250 ± 2 | 20 ± 2 |
| CC[SH]1=[O+]CC=1[S-] | 281 ± 2 | 269 ± 2 |
| C=O.CCSC=S | 372 ± 2 | 111 ± 2 |

# O[C@H]1CC(Cl)=N[C@@H]1O

| product | barrier (kJ/mol) | reaction energy (kJ/mol) |
|---|---|---|
| N=C(Cl)CC(O)C=O | 218 ± 2 | 14 ± 2 |
| C/C(Cl)=N\C(O)C=O | 381 ± 2 | 42 ± 2 |
| O=CC/C(Cl)=N\CO | 383 ± 2 | 65 ± 2 |

# CN1SNCC1(Br)C=O

| product | barrier (kJ/mol) | reaction energy (kJ/mol) |
|---|---|---|
| Br.C/N=C(\C=O)CN=S | 141 ± 9 | 164 ± 9 |
| C=NSN(C)/C(Br)=C\O | 191 ± 3 | 65 ± 3 |
| CNC(Br)(C=O)CN=S | 231 ± 3 | 69 ± 9 |
| CN1SN2C[C@]1(Br)[C@@H]2O | 341 ± 3 | 114 ± 3 |

# C=C(C)N(C=N)C(=C)O

| product | barrier (kJ/mol) | reaction energy (kJ/mol) |
|---|---|---|
| C=C=O.CC(C)=NC=N | 152 ± 3 | 68 ± 3 |
| C#N.C=C(C)/N=C(/C)O | 192 ± 3 | 5 ± 3 |
| C#N.C=C(O)N=C(C)C | 205 ± 3 | 42 ± 3 |
| C=C(C)NC=N.C=C=O | 214 ± 3 | 63 ± 3 |
| C=C(C)/N=C\N.C=C=O | 246 ± 3 | 66 ± 3 |
| C#CC.C/C(O)=N/C=N | 309 ± 3 | 82 ± 3 |
| C#CC.C=C(O)/N=C/N | 316 ± 3 | 135 ± 3 |